Computed barriers and reaction energies (electronic energies, gas phase; ±1.8 kJ/mol)

O=[N+:3]([CH2:1]C#[CH:2])[O-:4]>>O=[N:3][O:4][CH:2]=C=[CH2:1]
broken C1-N3; formed C2-O4
energy change 0 kJ/mol, barrier 181 kJ/mol

C#C[CH2:1][N+]([O-])=[O:2]>>C#C/[CH:1]=[N+](\[O-])[OH:2]
broken C1-H3; formed O2-H3
energy change 33 kJ/mol, barrier 252 kJ/mol

C#C[CH2:1][N+](=O)[O-:2]>>C#C/[CH:1]=[N+](/[O-])[OH:2]
broken C1-H3; formed O2-H3
energy change 35 kJ/mol, barrier 266 kJ/mol

C#C[CH2:1][N+:2](=O)[O-:3]>>C#C[CH2:1][O:3][N:2]=O
broken C1-N2; formed C1-O3
energy change 4 kJ/mol, barrier 268 kJ/mol